Calculated reactions, lowest barriers found (gas phase, no zero-point energy; products apart)

reaction, reaction energy, barrier (kcal/mol)
[BH3-][S+]=C=NCC(F)F>>BS/C=N/CC(F)F  -27 ± 1  11 ± 1
[BH3-][S+]=C=NCC(F)F>>[BH3-][S+]1N=C1CC(F)F  21 ± 1  64 ± 2
[BH3-][S+]=C=NCC(F)F>>F.[BH3-][S+]=C=N/C=C/F  22 ± 1  71 ± 1
C#CC(Cl)/C=N\C=N>>C#C/C(Cl)=C\N=C/N  -11 ± 1  27 ± 1